Loss of formic acid, calculated barrier and reaction energy (gas phase, electronic energies; reactants and products apart; closed-shell steps only)

barrier, reaction energy in kJ/mol
NCOc1ccccc1.O=COO → C=N.O=C1C=CC=CC1O.O=CO: 77 ± 4, -98 ± 4
NC=C=C(N)OC=O → N=CC#CN.O=CO: 89 ± 2, 59 ± 2
NC=C=C(N)OC=O → N=C=C=CN.O=CO: 104 ± 2, 49 ± 2
CC(OO)OC=O → C=COO.O=CO: 176 ± 1, 95 ± 1
NCC(=O)O.S → C=N.O=CO.S: 257 ± 2, 117 ± 2